[1,4] hydrogen shift, calculated (gas phase, no zero-point energy; closed-shell steps only; machine-learned potential)

reaction energy, barrier in kJ/mol
NN1COC1=C=CN1CN1 → NN1CO/C1=C/[CH-][N+]1=NC1: -13 ± 3, 118 ± 3
C=C1C(=O)CNC1=S → CC1=C([S-])[NH+]=CC1=O: 81 ± 9, 369 ± 3
C#CC(=C)N(C)C#N → C#C[C-](C)[N+](=C)C#N: 140 ± 2, 334 ± 9
C/C=C(/C)PS → CCC(C)=[PH]=S: 13 ± 2, 178 ± 2
C/C(=C\N)CNO → CC(C=[NH2+])CN[O-]: 178 ± 9, 234 ± 2
CS/C=C(/C)C(C)O → C=[S+][CH-][C@H](C)[C@H](C)O: 144 ± 2, 356 ± 9